Loss of hydrogen chloride, calculated (gas phase, no zero-point energy; products apart; closed-shell steps only)

(barrier, reaction energy; eV)
CC#CC(O)(S)Cl → CC#CC(O)=S.Cl: 1.33 ± 0.02, -0.11 ± 0.02
C=C(S)C[C@H](P)[C@H](O)Cl → C=C(S)CC(P)C=O.Cl: 1.41 ± 0.03, 0.40 ± 0.03
C=C=CC1=C(O)C1Cl → C=C=C=C1C=C1O.Cl: 1.74 ± 0.03, 1.43 ± 0.02
NC(C(=O)Cl)C(=S)Cl → Cl.NC(=C=O)C(=S)Cl: 2.01 ± 0.02, 0.79 ± 0.02
C=C(S)C[C@H](P)[C@H](O)Cl → C=C(S)C/C(P)=C\O.Cl: 2.10 ± 0.03, 0.69 ± 0.03
CCC(C)(C)Cl → C=C(C)CC.Cl: 2.14 ± 0.02, 0.92 ± 0.02
C[SiH](C)/C(O)=C(/O)Cl → C[SiH](C)C(O)=C=O.Cl: 2.34 ± 0.03, 0.70 ± 0.02
C=CCC(OCC)P(Cl)OC → C=CC/C(OCC)=P\OC.Cl: 2.49 ± 0.03, 1.56 ± 0.03
CCN(N)CC/C(C)=C(/C)Cl → C=C=C(C)CCN(N)CC.Cl: 2.75 ± 0.03, 1.39 ± 0.03
C[SiH2]C(F)Cl → C/[SiH]=C\F.Cl: 3.23 ± 0.09, 1.76 ± 0.02